Calculated reactions, lowest barriers found (electronic energies, gas phase; reactants and products apart; closed-shell steps only; machine-learned potential)

reaction, barrier, reaction energy (kcal/mol)
NCC#CC1=C(SN)C1>>C/C(C#CCN)=[C-]/[S+]=N  64 ± 1  5 ± 1
NCC#CC1=C(SN)C1>>N=S=C1CC1C#CCN  76 ± 2  10 ± 1
NCC#CC1=C(SN)C1>>C#CC1=C(SN)C1.C=N  79 ± 1  25 ± 1
NCC#CC1=C(SN)C1>>NSC1CC1=C=C1CN1  80 ± 1  13 ± 1
NCC#CC1=C(SN)C1>>NCC=C=C1C=C1SN  81 ± 1  8 ± 1
NCC#CC1=C(SN)C1>>NSC1=C(/C=C2\CN2)C1  95 ± 1  6 ± 1
OCC(CCl)C(F)F>>C=C(CO)C(F)F.Cl  65 ± 1  20 ± 1
OCC(CCl)C(F)F>>C=C(CCl)C(F)F.O  68 ± 1  14 ± 1
OCC(CCl)C(F)F>>F.OC/C(=C/F)CCl  70 ± 1  21 ± 1
OCC(CCl)C(F)F>>OCCC(Cl)C(F)F  88 ± 1  1 ± 1
OCC(CCl)C(F)F>>OC[C@@H](F)[C@H](F)CCl  97 ± 1  8 ± 1
OCC(CCl)C(F)F>>C=O.FC(F)CCCl  99 ± 1  19 ± 1
C[C@@]1(F)CO[C@]1(S)N=O>>C[C@@]1(F)CO[C@]1([S-])[NH+]=O  22 ± 1  11 ± 1
C[C@@]1(F)CO[C@]1(S)N=O>>CC1(F)CON(O)C1=S  30 ± 1  0 ± 1
C[C@@]1(F)CO[C@]1(S)N=O>>CC(F)(CO)C(=S)N=O  36 ± 1  -5 ± 1
C=C=CN.ClC1=NNCO1>>C=C[C@@H](N)[C@]1(Cl)N=NCO1  22 ± 1  -42 ± 1
C=C=CN.ClC1=NNCO1>>NC#CCN1NCOC1Cl  42 ± 1  -14 ± 1
C#CN1OC1N.CC(C)C(N)O>>CC(C)C(N)[OH+][CH-]C#N.NC=O  22 ± 1  -32 ± 1
BOC([SiH3])C=S>>[SiH3]C1=[O+][BH2-]SC1  22 ± 1  -1 ± 1
BOC([SiH3])C=S>>[SiH3]C1CSBO1  28 ± 1  -45 ± 1
BOC([SiH3])C=S>>BO[C@@H]1[SiH2][C@@H]1S  47 ± 1  15 ± 1
BOC([SiH3])C=S>>BO/C([SiH3])=C/S  52 ± 1  -1 ± 1
BOC([SiH3])C=S>>[H][H].[SiH3]C1OBC1=S  59 ± 1  29 ± 1
CCNCC(C)(F)CC>>CCN/C=C(\C)CC.F  58 ± 1  14 ± 1
CCNCC(C)(F)CC>>C/C=C(/C)CNCC.F  63 ± 1  18 ± 1
CNOC#CC1=CC([SiH3])(S)C1>>C=N.O=C=CC1=CC([SiH3])(S)C1  14 ± 1  -51 ± 1
CNOC#CC1=CC([SiH3])(S)C1>>CNOC1=C=C2CC([SiH3])(C2)S1  48 ± 2  6 ± 1
CNOC#CC1=CC([SiH3])(S)C1>>CNOC=C=C1C[C@@]2(S)[SiH2][C@@H]12  53 ± 1  0 ± 1